Isomers by computed energy, kcal/mol (electronic energies, gas phase; best shapes found; machine-learned potential, ±0.5 kcal/mol)

NN1CCCP1Cl  0.0
NP1CCCN1Cl  12.1
CCCN(Cl)P=N  26.4
N=PCCCNCl  40.4